Loss of carbon monoxide, calculated (electronic energies, gas phase; products apart; closed-shell steps only)

(barrier, reaction energy; kcal/mol)
N=NC(=S)C=O → NN=C=S.[C-]#[O+]: 28.0 ± 0.4, -17.1 ± 0.4
C[SiH2]OC(C)=C=C=O → CC1=CC[SiH2]O1.[C-]#[O+]: 65.4 ± 2.1, -15.9 ± 0.6
CP(O)C[C@H]1C[C@]1(C=O)C(=O)Br → C=C(CCP(C)O)C(=O)Br.[C-]#[O+]: 90.2 ± 0.9, -3.5 ± 0.8
CC[C@H]1C=NN[C@@]12CNC2=O → CCC1C=NN=C1CN.[C-]#[O+]: 65.6 ± 0.8, 8.2 ± 0.8
CNO[Si@H](C(=O)F)[C@@H](C)N → CNO[Si@H](F)[C@@H](C)N.[C-]#[O+]: 17.9 ± 0.7, -32.6 ± 0.7
C=C[C@H]1C(=C=O)[C@@]2(F)C[C@@H]1C2 → C=CC1=C[C@@]2(F)C[C@@H]1C2.[C-]#[O+]: 69.6 ± 0.8, 3.9 ± 0.8